[1,3] hydrogen shift: 7 computed examples (gas phase, electronic energies; closed-shell steps only)

(barrier, reaction energy; kcal/mol)
CO/C(CB(O)O)=N\CC(N)=O | CO/C(CB(O)O)=N\C=C(/N)O | 62.5 ± 0.8 | 14.9 ± 0.8
C=CC1CCCC1=C | C=C1CCC/C1=C\C | 81.5 ± 0.3 | -4.6 ± 0.3
CC(=O)CC(O)=C=O | C/C(O)=C/C(O)=C=O | 71.6 ± 0.3 | 7.2 ± 0.3
CO/C(CC(C)=O)=N/CC(N)=O | C=C(O)C/C(=N\CC(N)=O)OC | 71.1 ± 0.8 | 10.8 ± 0.8
CO/C(CC(F)F)=N\CC(F)(F)F | CO/C(=C/C(F)F)NCC(F)(F)F | 60.9 ± 0.9 | 7.7 ± 0.9
COC1NC(=O)CCO1 | COC1NC(O)=CCO1 | 67.5 ± 0.6 | 23.1 ± 0.6
CO/C(CC(C)C)=N/CS | CO/C(CC(C)C)=[NH+]/C[S-] | 33.0 ± 0.7 | 23.5 ± 0.7